Computed reactions, easiest found (electronic energies, gas phase; reactants and products apart; closed-shell steps only; from a machine-learned potential)

C=C1NC1CF.CC(CO)ON

| product | barrier (kJ/mol) | reaction energy (kJ/mol) | kind |
|---|---|---|---|
| C[C@H](COC[C@@H]1N[C@@H]1CF)ON | 271 ± 4 | -78 ± 4 | addition |

---

C=C(C)[C@]1(O)C=CC[C@H]1C

| product | barrier (kJ/mol) | reaction energy (kJ/mol) | kind |
|---|---|---|---|
| C=C1C[C@@H]2C[C@@H](C)[C@@]1(O)C2 | 291 ± 9 | -50 ± 2 |  |
| C=C(C)C(=O)/C=C\CCC | 347 ± 2 | 12 ± 2 |  |

---

C=C1CC1OCO

| product | barrier (kJ/mol) | reaction energy (kJ/mol) | kind |
|---|---|---|---|
| OCOC=C1CC1 | 166 ± 8 | -21 ± 1 | [1,3] shift of a group |
| C=C1CC1O.C=O | 199 ± 1 | 68 ± 1 | loss of formaldehyde |
| CC1=CC1.O=CO | 225 ± 1 | -8 ± 1 | loss of formic acid |
| C[C@]12C[C@H]1OCO2 | 236 ± 1 | -81 ± 1 |  |
| C=O.OCC1=CC1 | 296 ± 2 | 122 ± 1 | loss of formaldehyde |

---

C=C1OC(NCP)P1C

| product | barrier (kJ/mol) | reaction energy (kJ/mol) | kind |
|---|---|---|---|
| C/P=C\NCP.C=C=O | 99 ± 3 | 48 ± 3 | retro-[2+2] cycloaddition |
| C/P=C/NCP.C=C=O | 105 ± 3 | 48 ± 3 | retro-[2+2] cycloaddition |
| C=C([O-])P(C)/C=[NH+]/CP | 107 ± 3 | 63 ± 3 | ring opening |